Easiest computed reactions found for N=C=NCC1CO1, by partner (electronic energies, gas phase; reactants and products apart; closed-shell steps only; ±0.7 kcal/mol)

barrier and reaction energy in kcal/mol
formic acid → N#CNCC1CO1.O=CO   12   -4
acetic acid → CC(=O)OC(=N)NCC1CO1   14   -17
hydrogen fluoride → N/C(F)=N/CC1CO1   27   -17
vinyl alcohol → N/C(CC=O)=N\CC1CO1   27   -32
furan → N#CN(C[C@H]1CO1)[C@@H]1C=COC1   35   -5
hydrazine → NN/C(N)=N\CC1CO1   35   -25
aniline → N=C1C=CC=C[C@H]1/C(N)=N\C[C@H]1CO1   35   6
isoprene → C=C[C@H](C)CC(=N)/N=C/[C@H]1CO1   36   -19
silane → N=C=NCCCO[SiH3]   56   -63
methylamine → CC(CN=C=N)OCN   65   -34